Calculated reaction energies (gas phase, electronic energies; relative to separate molecules; ±0.04 eV)

# Cn1onc(SN)c1=S.S=C=C=CCl

| product | reaction energy (eV) |
|---|---|
| CN1ON=C(SN)[C@@]12SSC#C[C@@H]2Cl | 0.97 |
| Cn1onc(SNC(=C=S)CCl)c1=S | -1.16 |
| Cn1onc(SNSC#CCCl)c1=S | -0.35 |